Reactions found by calculation (gas phase, no zero-point energy; relative to separate molecules; machine-learned potential, ±3 kJ/mol)

CP(C)C1C[NH:1]1.O[CH:3]=[CH2:2] → CP(C)[C@H]1C[N:1]1[C@H:3](O)[CH3:2] (addition): broken N1–H4; formed N1–C3, H4–C2; activation energy 227 kJ/mol   ΔE = -102 kJ/mol

CP(C)C1C[NH:1]1.O[CH:3]=[CH2:2] → CP(C)C1C[N:1]1[CH2:2][CH2:3]O (addition): broken N1–H4; formed N1–C2, H4–C3; activation energy 248 kJ/mol   ΔE = -68 kJ/mol

CP(C)C1C[NH:1]1.O[CH:3]=[CH2:2] → CP(C)[C@@H]1C[N:1]1[C@H:3](O)[CH3:2] (addition): broken N1–H4; formed N1–C3, H4–C2; activation energy 291 kJ/mol   ΔE = -101 kJ/mol


C[C:1](C1CN1)=[CH2:2].C[NH:3]C → C[C:1](C1CN1)([CH3:2])[N:3](C)C (addition): broken N3–H4; formed C1–N3, C2–H4; activation energy 208 kJ/mol   ΔE = -73 kJ/mol

C[C:1](C1CN1)=[CH2:2].C[NH:3]C → C[C@@H:1]([C@@H]1CN1)[CH2:2][N:3](C)C (addition): broken N3–H4; formed C1–H4, C2–N3; activation energy 210 kJ/mol   ΔE = -76 kJ/mol